Lowest calculated barriers found (gas phase, electronic energies; reactants and products apart; closed-shell steps only; from a machine-learned potential)

From CCCCC(C)N=[N+]=[N-]

| product | barrier (kcal/mol) | reaction energy (kcal/mol) |
|---|---|---|
| CCCCC(C)=N.N#N | 42.4 ± 2.1 | -53.0 ± 0.6 |
| CCCC/C=N/C.N#N | 42.8 ± 2.1 | -44.4 ± 0.6 |
| C/C=N/CCCC.N#N | 42.9 ± 2.1 | -46.5 ± 0.6 |
| C/C=C/CCC.[N-]=[N+]=N | 44.5 ± 0.6 | 19.8 ± 0.6 |
| C=CCCCC.[N-]=[N+]=N | 46.2 ± 0.6 | 22.1 ± 0.6 |
| CCCC/C(C)=N/N=N | 59.7 ± 0.6 | 9.5 ± 0.6 |


From C/N=C(/C)c1nc[nH]c1C

| product | barrier (kcal/mol) | reaction energy (kcal/mol) |
|---|---|---|
| C=N/C(C)=C1/N=CNC1C | 47.2 ± 0.7 | 16.4 ± 0.7 |


From N=C=C(O)C1=NC1

| product | barrier (kcal/mol) | reaction energy (kcal/mol) |
|---|---|---|
| N#C/C(O)=C1/CN1 | 32.2 ± 0.5 | -20.1 ± 0.5 |
| N=CC(=O)C1=NC1 | 59.1 ± 0.5 | -14.5 ± 0.5 |
| OC1(C2=NC2)C=N1 | 62.0 ± 0.5 | 10.5 ± 0.5 |


From C=P.COP(=O)(OC)OCC(F)(F)F

| product | barrier (kcal/mol) | reaction energy (kcal/mol) |
|---|---|---|
| COP1(OC)(OPC)OC1C(F)(F)F | 42.4 ± 1.0 | 13.2 ± 1.0 |
| C=PO[PH](OC)(OC)OCC(F)(F)F | 44.9 ± 1.0 | 19.0 ± 1.0 |
| C=PP(O)(OC)(OC)OCC(F)(F)F | 53.9 ± 1.0 | 26.4 ± 1.0 |
| COP1(OCC(F)(F)F)(OPC)CO1 | 56.0 ± 1.0 | 15.1 ± 1.0 |
| CCPOP(=O)(OC)OCC(F)(F)F | 62.4 ± 2.2 | -46.0 ± 1.0 |
| C=PC.COP(=O)(O)OCC(F)(F)F | 70.9 ± 1.0 | -15.9 ± 1.0 |
| COP1(O)(OCC(F)(F)F)CPCO1 | 72.6 ± 1.0 | -0.2 ± 1.0 |


From CCC1(OC)CCOC1

| product | barrier (kcal/mol) | reaction energy (kcal/mol) |
|---|---|---|
| CCC1=CCOC1.CO | 70.0 ± 0.4 | 15.8 ± 0.4 |
| C.CCC1OCCC1=O | 85.4 ± 0.4 | -7.2 ± 0.4 |
| C=O.CCC1CCOC1 | 88.0 ± 2.0 | 11.8 ± 0.4 |
| C/C=C(\COCC)OC | 106.1 ± 0.4 | 17.3 ± 0.4 |


From CCCC(=C=N)N(C)[SiH3]

| product | barrier (kcal/mol) | reaction energy (kcal/mol) |
|---|---|---|
| CCCC1(C#N)[SiH2]N1C.[H][H] | 47.3 ± 0.7 | 17.6 ± 0.7 |
| CCCC(C#N)N(C)[SiH3] | 62.5 ± 0.6 | -26.5 ± 0.6 |
| CCCC1(N(C)[SiH3])C=N1 | 63.4 ± 0.6 | 10.6 ± 0.6 |
| CCC/C(=N\[SiH3])C(C)=N | 70.8 ± 0.6 | -26.0 ± 0.6 |
| C=C(C#N)N(C)[SiH3].CC | 78.4 ± 0.7 | -9.5 ± 0.6 |